Lowest calculated barriers found (gas phase, no zero-point energy; products apart; ±0.6 kcal/mol)

Reactant: CC#COSOC(C)[SiH3]
Product: CC1=COSOC(C)[SiH2]1
Reaction energy: -50.0 kcal/mol
Barrier: 46.7 kcal/mol

Reactant: CC#COSOC(C)[SiH3]
Product: C=C[SiH3].CC#COSO
Reaction energy: +14.6 kcal/mol
Barrier: 52.1 kcal/mol